Calculated start, saddle point and product (electronic energies, gas phase; ±0.6 kcal/mol)

C/C=N\C(F)=N\P(C)S → C=C/N=C(/F)NP(C)S ([1,5] hydrogen shift)

Start (Å)
C 0.03 -0.85 -2.31
C -0.50 0.53 -2.51
N -0.63 1.46 -1.66
C -0.32 1.25 -0.33
F 0.50 2.23 0.10
N -0.78 0.36 0.43
P -0.58 0.39 2.13
C 1.22 0.06 2.26
S -1.19 -1.57 2.63
H 0.51 -0.98 -1.34
H -0.79 -1.56 -2.38
H 0.73 -1.09 -3.11
H -0.83 0.77 -3.52
H 1.75 0.94 1.89
H 1.48 -0.10 3.30
H 1.52 -0.81 1.67
H -2.40 -1.20 3.06

Saddle point (Å), 29.4 kcal/mol above the start
C -0.85 -0.76 -2.05
C -0.33 0.48 -2.46
N -0.24 1.58 -1.71
C -0.34 1.40 -0.40
F -0.12 2.51 0.31
N -0.49 0.28 0.23
P -0.27 0.11 1.94
C 1.56 0.12 2.04
S -0.51 -1.97 2.11
H -0.40 -0.62 -0.77
H -1.82 -0.78 -1.58
H -0.67 -1.59 -2.72
H 0.18 0.56 -3.41
H 1.90 1.12 1.77
H 1.86 -0.10 3.06
H 2.01 -0.60 1.36
H -1.75 -1.91 2.59

Product (Å), -1.6 kcal/mol from the start
C -0.68 -0.89 -2.40
C -0.50 0.43 -2.51
N -1.07 1.40 -1.67
C -0.78 1.42 -0.45
F -1.38 2.31 0.33
N 0.13 0.66 0.25
P 0.11 0.46 1.95
C 1.75 -0.34 2.06
S -1.01 -1.33 2.25
H 0.51 -0.07 -0.33
H -1.29 -1.30 -1.61
H -0.26 -1.56 -3.13
H 0.07 0.84 -3.34
H 2.50 0.38 1.77
H 1.92 -0.65 3.08
H 1.82 -1.22 1.41
H -2.13 -0.70 2.63

Bond lengths, start to saddle to product (Å; atoms in order): C1–H10 1.09, 1.37, 2.52; N6–H10 2.57, 1.35, 1.01